Calculated reactions and barriers (gas phase, electronic energies; reactants and products apart; closed-shell steps only; from a machine-learned potential)

reactant: C=C[CH:5]=[CH2:4].CC([O:2][C:1](C)=O)=[O:3]
product: C=C[CH:5]([O:3]C(C)=[O:2])[CH2:4][C:1](C)=O
bonds: broken C1–O2; formed C1–C4, O3–C5
reaction energy: -0.67 ± 0.02 eV
barrier: 1.76 ± 0.02 eV

reactant: C=C[CH:5]=[CH2:4].CC(=[O:1])[O:2][C:3](C)=O
product: C=C[CH:5]([C:3](C)=O)[CH2:4][O:1]C(C)=[O:2]
bonds: broken O2–C3; formed O1–C4, C3–C5
reaction energy: -0.63 ± 0.02 eV
barrier: 2.03 ± 0.02 eV

reactant: C=[CH:3]C=[CH2:4].CC(=O)O[C:1](C)=[O:2]
product: C=[C:3]=C[CH2:4][C:1](C)(OC(C)=O)[OH:2]
bonds: broken C3–H5; formed C1–C4, O2–H5
reaction energy: 0.03 ± 0.02 eV
barrier: 2.05 ± 0.02 eV

reactant: C(C=[CH2:3])=[CH2:2].CC(=O)OC(=O)[CH3:1]
product: CC(=O)OC(=O)[CH2:1][CH2:3]/C=C\[CH3:2]
bonds: broken C1–H4; formed C1–C3, H4–C2
reaction energy: -0.92 ± 0.02 eV
barrier: 2.25 ± 0.09 eV

reactant: C=CC=[CH2:3].CC(=O)O[C:1](C)=[O:2]
product: C=C/C=[CH:3]\[C:1](C)(OC(C)=O)[OH:2]
bonds: broken C3–H4; formed C1–C3, O2–H4
reaction energy: -0.47 ± 0.02 eV
barrier: 3.42 ± 0.02 eV

reactant: C=C[CH:4]=[CH2:3].CC(=O)O[C:1](=O)[CH3:2]
product: C=C[CH:4]([C:1](=O)OC(C)=O)[CH2:3][CH3:2]
bonds: broken C1–C2; formed C1–C4, C2–C3
reaction energy: -0.85 ± 0.02 eV
barrier: 3.81 ± 0.02 eV

reactant: FCc1ccc[cH:1][cH:2]1.c1n[cH:4][nH][cH:3]1
product: FCC1=CC=C[C@H:1]2[C@@H:2]1[C@@H:4]1N=C[C@H:3]2N1
bonds: formed C1–C3, C2–C4
reaction energy: 1.17 ± 0.04 eV
barrier: 1.83 ± 0.04 eV

reactant: FCc1c[cH:1]cc[cH:2]1.c1n[cH:4][cH:3][nH]1
product: FCC1=C[C@@H:1]2C=C[C@H:2]1[C@@H:4]1N=CN[C@H:3]21
bonds: formed C1–C3, C2–C4
reaction energy: 0.70 ± 0.04 eV
barrier: 1.85 ± 0.04 eV

reactant: FCc1c[cH:1]cc[cH:2]1.c1n[cH:4][cH:3][nH]1
product: FCC1=C[C@@H:1]2C=C[C@H:2]1[C@H:4]1N=CN[C@@H:3]21
bonds: formed C1–C3, C2–C4
reaction energy: 0.75 ± 0.04 eV
barrier: 1.90 ± 0.04 eV

reactant: O=C(CC1CCC1)OC(=[O:1])[CH3:2].[CH:3]#[N:4]
product: O=C(CC1CCC1)OC([O:1][CH:3]=[NH:4])=[CH2:2]
bonds: broken C2–H5; formed O1–C3, H5–N4
reaction energy: 0.63 ± 0.04 eV
barrier: 1.89 ± 0.04 eV

reactant: CC(=O)OC([CH2:1]C1CCC1)=[O:2].[CH:3]#[N:4]
product: CC(=O)O/C(=[CH:1]\C1CCC1)[O:2][CH:3]=[NH:4]
bonds: broken C1–H5; formed O2–C3, H5–N4
reaction energy: 0.57 ± 0.04 eV
barrier: 1.91 ± 0.04 eV

reactant: CC(=O)OC(=O)C[CH:1]1CCC1.[CH:2]#[N:3]
product: CC(=O)OC(=O)C[C:1]1([CH:2]=[NH:3])CCC1
bonds: broken C1–H4; formed C1–C2, H4–N3
reaction energy: -0.48 ± 0.04 eV
barrier: 3.89 ± 0.04 eV

reactant: CC(OC(=O)[CH2:1]S(C)(=O)=[O:3])=[O:2].F[B:4](F)F
product: C/C(OC(=O)[CH:1]=S(C)(=O)[OH:3])=[O+:2]/[B-:4](F)(F)F
bonds: broken C1–H5; formed O2–B4, O3–H5
reaction energy: 0.99 ± 0.05 eV
barrier: 2.27 ± 0.05 eV

reactant: FC[SH:1].[O+](=[CH2:2])[O-:3]
product: FC[S:1][CH2:2]O[OH:3]
bonds: broken S1–H4; formed S1–C2, H4–O3
reaction energy: -2.28 ± 0.02 eV
barrier: -0.17 ± 0.02 eV

reactant: FC[SH:1].[O-][O+]=[CH2:2]
product: [O-]O[CH2:2][SH+:1]CF
bonds: formed S1–C2
reaction energy: 0.04 ± 0.02 eV
barrier: 0.16 ± 0.02 eV

reactant: C=[O+:2][O-:3].FC[SH:1]
product: C=[O:2].FC[SH:1]=[O:3]
bonds: broken O2–O3; formed S1–O3
reaction energy: -2.78 ± 0.02 eV
barrier: 0.47 ± 0.02 eV

reactant: CC([SH:1])[C:2](CO)=[S:3]
product: C[C@H]1[S:1][C@@:2]1(CO)[SH:3]
bonds: broken S1–H4; formed S1–C2, S3–H4
reaction energy: -0.01 ± 0.02 eV
barrier: 1.41 ± 0.02 eV

reactant: CC(S)C(=[S:1])[CH2:2]O
product: CC(S)/C([SH:1])=[CH:2]\O
bonds: broken C2–H3; formed S1–H3
reaction energy: 0.01 ± 0.02 eV
barrier: 2.44 ± 0.02 eV

reactant: C[CH:1](S)C(CO)=[S:2]
product: C/[C:1](S)=C(/CO)[SH:2]
bonds: broken C1–H3; formed S2–H3
reaction energy: 0.04 ± 0.02 eV
barrier: 2.64 ± 0.02 eV

reactant: C[CH:1](C(=S)CO)[SH:2]
product: C[C:1](C(=S)CO)=[S:2].[H:3][H:4]
bonds: broken C1–H3, S2–H4; formed H3–H4
reaction energy: 1.35 ± 0.02 eV
barrier: 3.43 ± 0.02 eV

reactant: CO[CH2:1][F:2].CP(C)[CH3:3]
product: CO[CH2:1][CH2:3]P(C)C.[FH:2]
bonds: broken C1–F2, C3–H4; formed C1–C3, F2–H4
reaction energy: -0.17 ± 0.02 eV
barrier: 3.09 ± 0.02 eV

reactant: C[C:3](=O)[O:2]C(CC1CC1)=[O:1].[ClH:4]
product: C1CC1CC([OH:1])=[O:2].C[C:3](=O)[Cl:4]
bonds: broken O2–C3, Cl4–H5; formed O1–H5, C3–Cl4
reaction energy: -0.13 ± 0.03 eV
barrier: 0.50 ± 0.03 eV

reactant: C[C:1](OC(=O)CC1CC1)=[O:2].[ClH:3]
product: C[C:1](OC(=O)CC1CC1)([OH:2])[Cl:3]
bonds: broken Cl3–H4; formed C1–Cl3, O2–H4
reaction energy: -0.28 ± 0.03 eV
barrier: 1.17 ± 0.03 eV

reactant: O=C(CC1CC1)O[C:1](=O)[CH3:2].[ClH:3]
product: O=C(CC1CC1)O[C:1](=O)[Cl:3].[CH4:2]
bonds: broken C1–C2, Cl3–H4; formed C1–Cl3, C2–H4
reaction energy: 0.30 ± 0.03 eV
barrier: 3.11 ± 0.03 eV